Computed reactant, transition state and product (gas phase, electronic energies; ±2 kJ/mol)

FC1=C2CC2OS1 → C=C(C=O)C(F)=S

10
reactant, positions in Å
F -1.638 -1.157 -1.754
C -0.525 -0.727 -1.183
C -0.311 0.420 -0.540
C -0.428 0.879 0.877
C 0.867 0.312 0.320
O 1.219 -1.057 0.510
S 0.813 -1.841 -0.927
H -0.432 1.938 1.095
H -1.033 0.263 1.525
H 1.718 0.975 0.214

10
transition state, 75 kJ/mol above the reactant
F -1.676 -1.265 -1.271
C -0.424 -0.780 -1.163
C -0.117 0.332 -0.443
C -0.755 0.988 0.666
C 1.091 0.198 0.261
O 1.648 -1.026 0.271
S 0.899 -1.923 -1.015
H -0.502 2.006 0.920
H -1.587 0.510 1.160
H 1.668 0.966 0.750

10
product, -257 kJ/mol relative to the reactant
F -1.696 -1.406 -0.647
C -0.370 -1.189 -0.711
C -0.001 0.035 0.015
C -0.897 1.007 0.240
C 1.376 0.236 0.551
O 2.224 -0.612 0.648
S 0.583 -2.165 -1.544
H -0.590 1.916 0.740
H -1.927 0.918 -0.068
H 1.547 1.265 0.913

Changing bonds at start, saddle and product (Å; atoms numbered as listed): C4–C5 1.52, 2.05, 2.42; O6–S7 1.69, 1.74, 3.15